Computed activation energies (electronic energies, gas phase; relative to separate molecules; closed-shell steps only; machine-learned potential)

reaction, barrier (kcal/mol)
C=C1C(=C=O)C(=O)N1C >> C=C=C=C=O.CN=C=O  56.6 ± 0.7
C=C1C(=C=O)C(=O)N1C >> CN1C(=O)C2=C1CC2=O  58.3 ± 0.6
C=C1C(=C=O)C(=O)N1C >> C=NC(=C)C(=C=O)C=O  74.6 ± 0.6
C=C1C(=C=O)C(=O)N1C >> C#CN(C)C(=O)C#CO  78.1 ± 0.6
C#COC(C)C.Cc1coc(O)n1 >> C=C(Oc1nc(C)co1)OC(C)C  26.4 ± 0.9
C#COC(C)C.Cc1coc(O)n1 >> C=C1N=C(O)OC1C(=C)OC(C)C  36.5 ± 0.9
O=N[C@H]1O[C@@H]1CS >> C#[N+][O-].O=CCS  28.8 ± 2.1
O=N[C@H]1O[C@@H]1CS >> [O-][N+]1=COC1CS  36.9 ± 0.8
O=N[C@H]1O[C@@H]1CS >> O=N[C@@H](O)[C@H]1CS1  49.0 ± 0.5
O=N[C@H]1O[C@@H]1CS >> O=NC(O)/C=C/S  64.3 ± 0.5
O=N[C@H]1O[C@@H]1CS >> O/N=C1/OC1CS  64.4 ± 0.5
O=N[C@H]1O[C@@H]1CS >> C=S.O=NC1CO1  94.0 ± 0.5
CCC(N)(C=N)C(C)(C)F >> C=C(C)C(N)(C=N)CC.F  57.9 ± 0.7
CCC(N)(C=N)C(C)(C)F >> C=C(C)F.CC/C(N)=C\N  58.7 ± 0.7
CCC(N)(C=N)C(C)(C)F >> CC[C@]1(C(C)(C)F)N[C@@H]1N  59.8 ± 0.7
CCC(N)(C=N)C(C)(C)F >> C/C=C(\C=N)C(C)(C)F.N  73.4 ± 0.7
C=CN(CO)/C(Cl)=C\O >> C/C=N/C(Cl)=C\O.C=O  34.1 ± 0.7
C=CN(CO)/C(Cl)=C\O >> C=C/N=C(/Cl)CO.C=O  53.1 ± 0.6
CC(=O)C1=CC1N >> CC(O)=C=CC=N  25.1 ± 0.5
CC[C@H](Cl)[Si@](C)(N)N=O >> C[Si@@]1(N)ONCC[C@@H]1Cl  35.0 ± 2.1
CC[C@H](Cl)[Si@](C)(N)N=O >> CC[C@H](Cl)[Si@]1(N)ON1C  40.7 ± 2.1
CC[C@H](Cl)[Si@](C)(N)N=O >> C/C=C/[Si](C)(N)N=O.Cl  47.2 ± 2.1
CC[C@H](Cl)[Si@](C)(N)N=O >> CCCCl.C[Si](=N)N=O  84.3 ± 2.1
CC[C@H](Cl)[Si@](C)(N)N=O >> C.CCC(Cl)[Si](=N)N=O  84.9 ± 2.1
C#CCN=C.FC1(Br)C=CC1 >> C=NC=C=C[C@@H]1C[C@](F)(Br)C1  31.4 ± 0.8
C#CCN=C.FC1(Br)C=CC1 >> C=NC=C=C[C@H]1CC[C@@]1(F)Br  31.8 ± 0.8
C#CCN=C.FC1(Br)C=CC1 >> C=NC/C=C/[C@H]1C=C[C@@]1(F)Br  37.8 ± 0.8
C#CCN=C.FC1(Br)C=CC1 >> C=NC/C=C/[C@H]1C=C[C@]1(F)Br  37.9 ± 0.8